Loss of carbon monoxide: 10 computed examples (electronic energies, gas phase; products apart; closed-shell steps only)

(barrier, reaction energy; kcal/mol)
O=C(O)[SiH2]CF → O[SiH2]CF.[C-]#[O+]: 31.9 ± 0.4, -16.0 ± 0.4
CC(=O)C(C)(C)C=O → CC(C)=C(C)O.[C-]#[O+]: 43.8 ± 0.3, 10.9 ± 0.3
C[SiH]1CCCC1=O → C[SiH]1CCC1.[C-]#[O+]: 51.1 ± 0.5, 14.0 ± 0.5
CN1CC1C(=O)Br → C/N=C/CBr.[C-]#[O+]: 54.9 ± 0.5, -7.6 ± 0.5
CN1CC1C(=O)Br → C=CN(C)Br.[C-]#[O+]: 67.3 ± 0.6, 18.1 ± 0.5
COC1(SC(=O)F)CC1 → COC1(SF)CC1.[C-]#[O+]: 73.7 ± 0.7, 30.1 ± 0.6
CC(C)O/C=C(/CN)C(=O)F → CC(C)O/C=C(\F)CN.[C-]#[O+]: 77.8 ± 0.8, 25.0 ± 0.8
O=C1CCONCC1=O → C=CONCC=O.[C-]#[O+]: 78.5 ± 0.6, 21.4 ± 0.6
C[C@H]1CN[C@@H](O)C1=O → CCCNC=O.[C-]#[O+]: 79.5 ± 0.6, -3.9 ± 0.6
COC(=O)SC → COSC.[C-]#[O+]: 90.8 ± 0.5, 36.0 ± 0.4